Isomers, calculated energies in eV (gas phase, electronic energies; best shapes found; machine-learned potential, ±0.03 eV)

isomer,energy
NC#CC1=CC(=O)OC1O,0.00
NC#CC1C=C(O)OC1=O,0.46
NC#CC(C=C=O)C(=O)O,0.63
N=C=C1C(C=C=O)C1(O)O,1.96

---

isomer,energy
C=C1C(C)CNS1=O,0.00
C=C1SONCC1C,1.45
CC(=S)C(C)CN=O,1.49

---

isomer,energy
CN(C)C1CCC(=O)O1,0.00
CN(C)/C=C/CC(=O)O,0.37
C=CC(C(=O)O)N(C)C,0.66
CN(C)[C@H]1C=C[C@@H](O)O1,1.10
CN(C)/C=C/C=C(O)O,1.32

---

isomer,energy
CC(=O)CN(C)/C=C/C(F)F,0.00
C=C1CN(C)C(CC(F)F)O1,0.16
C=C1CN(C)CC(C(F)F)O1,0.28
C=C(O)CN(C)/C=C/C(F)F,0.43
C/C([O-])=C/[N+](C)=C\CC(F)F,0.58